Lowest calculated barriers found (gas phase, electronic energies; ±0.019 eV)

# CC(=O)CC1C=C(C(C)=O)C1

| product | barrier (eV) | reaction energy (eV) |
|---|---|---|
| C=C(/C=C/CC(C)=O)C(C)=O | 1.53 | -0.20 |
| CC1=C[C@@H]2C[C@@](C(C)=O)(C2)O1 | 3.13 | -0.04 |